Lowest calculated barriers found (gas phase, no zero-point energy; reactants and products apart; closed-shell steps only; ±0.6 kcal/mol)

Reactant: NCCS(=O)(=O)Cl.c1cc[nH]c1
Product: NCCS(=O)(O)(Cl)n1cccc1
Barrier: 62.9 kcal/mol
Reaction energy: 42.3 kcal/mol

Reactant: NCCS(=O)(=O)Cl.c1cc[nH]c1
Product: O=S(=O)(Cl)CCNC1CC=CN1
Barrier: 65.7 kcal/mol
Reaction energy: 4.0 kcal/mol

---

Reactant: CC(=O)N(C)C[N+](=O)[O-]
Product: C=NC.CC(=O)ON=O
Barrier: 41.8 kcal/mol
Reaction energy: 26.1 kcal/mol

Reactant: CC(=O)N(C)C[N+](=O)[O-]
Product: CC(=O)N(C)CON=O
Barrier: 44.0 kcal/mol
Reaction energy: 1.1 kcal/mol

Reactant: CC(=O)N(C)C[N+](=O)[O-]
Product: CC(=O)N(C)/C=[N+](\[O-])O
Barrier: 67.0 kcal/mol
Reaction energy: 15.1 kcal/mol

Reactant: CC(=O)N(C)C[N+](=O)[O-]
Product: C=NC(C)=O.CON=O
Barrier: 90.3 kcal/mol
Reaction energy: 31.0 kcal/mol